Calculated reactions, lowest barriers found (gas phase, electronic energies; products apart, ions in contact; closed-shell steps only)

reactant: C=NCB(O)[OH+]C(C)(C)C
product: [C-]#[N+]CB(O)[OH+]C(C)(C)C.[H][H]
barrier: 97.0 ± 0.7 kcal/mol
reaction energy: 42.2 ± 0.7 kcal/mol

reactant: C=C=C(C(C)=O)C(C)(C)C#N
product: CC(=O)C#CCN=C=C(C)C
barrier: 50.6 ± 0.8 kcal/mol
reaction energy: 35.5 ± 0.8 kcal/mol

reactant: C=C=C(C(C)=O)C(C)(C)C#N
product: C=C=C(C(=C)O)C(C)(C)C#N
barrier: 69.1 ± 0.8 kcal/mol
reaction energy: 13.9 ± 0.8 kcal/mol

reactant: CC/C(C)=C(/C)N=O
product: C/C=C(C)\C(C)=N/O
barrier: 24.2 ± 0.6 kcal/mol
reaction energy: -12.2 ± 0.6 kcal/mol

reactant: CC/C(C)=C(/C)N=O
product: CCC1(C)ON=C1C
barrier: 34.1 ± 0.6 kcal/mol
reaction energy: -6.6 ± 0.6 kcal/mol

reactant: CC/C(C)=C(/C)N=O
product: CC1=NOCC1(C)C
barrier: 72.8 ± 2.1 kcal/mol
reaction energy: -23.6 ± 0.6 kcal/mol

reactant: CC/C(C)=C(/C)N=O
product: CC1=NOCCC1C
barrier: 73.9 ± 0.6 kcal/mol
reaction energy: -18.7 ± 0.6 kcal/mol

reactant: CC/C(C)=C(/C)N=O
product: C=C(CC)/C(C)=N/O
barrier: 77.5 ± 0.6 kcal/mol
reaction energy: -13.7 ± 0.6 kcal/mol

reactant: C=NCN1CN=C1C
product: C=NC/N=C(\C)N=C
barrier: 28.0 ± 0.6 kcal/mol
reaction energy: -5.9 ± 0.6 kcal/mol

reactant: C=NCN1CN=C1C
product: C=NC/N=C(/C)N=C
barrier: 44.1 ± 0.6 kcal/mol
reaction energy: -6.1 ± 0.6 kcal/mol

reactant: C=NCN1CN=C1C
product: CC12CNCN1C=N2
barrier: 47.5 ± 0.6 kcal/mol
reaction energy: -15.2 ± 0.6 kcal/mol

reactant: C=NCN1CN=C1C
product: CN1CN2C=NC12C
barrier: 49.0 ± 0.6 kcal/mol
reaction energy: 11.7 ± 0.6 kcal/mol

reactant: C=NCN1CN=C1C
product: C=NCN=C.CC#N
barrier: 63.5 ± 0.6 kcal/mol
reaction energy: -1.3 ± 0.6 kcal/mol

reactant: C=NCN1CN=C1C
product: CC1=NC2CNCN12
barrier: 90.8 ± 0.6 kcal/mol
reaction energy: -17.8 ± 0.6 kcal/mol